Calculated relative energies of isomers, kcal/mol (gas phase, electronic energies; best shapes found; from a machine-learned potential)

CCC(CN)[SiH2]N < NCCCCN[SiH3] < NCCC([SiH3])CN
0.0, 17.3 ± 0.5, 31.2 ± 0.5

---

CC1=CC(CN)CCO1 < CC1=C[C@H](CN)[C@H](C)O1 < C=CC(CN)CC(C)=O < C=C1CC(CN)CCO1 < C=C(C)OC/C=C/CN
0.0, 1.2 ± 0.6, 4.4 ± 0.6, 5.0 ± 0.6, 22.6 ± 0.6

---

C[C@H](S)[C@H]1[C@@H](O)[C@H](C)O[C@H]1C < C=C[C@H]([C@@H](O)[C@H](C)O)[C@H](C)S < C=C[C@H](O)[C@@H]([C@H](C)O)[C@H](C)S < C=CO[C@@H](C)[C@H](O)C[C@H](C)S
0.0, 14.9 ± 0.8, 15.3 ± 0.8, 17.8 ± 0.8

---

CC(C)=C/C=C\C#N < C=C(C)/C=C/CC#N < C=C(C)C1C=CC=N1 < CC1=CC(CC#N)C1 < CC1=C=CCC(=N)C1
0.0, 3.9 ± 0.6, 9.2 ± 0.6, 12.8 ± 0.6, 42.4 ± 0.6

---

CN(C)C(N)([SiH3])S < C[NH+](C)C(N)([SiH3])[S-] < CN(C)C([NH3+])([SiH3])[S-]
0.0, 9.9 ± 0.5, 17.9 ± 0.5

---

NC(N)CCCCl < C[C@H](Cl)[C@@H](N)CN < NCC(N)CCCl < N[C-](C[NH3+])CCCl
0.0, 1.0 ± 0.5, 2.8 ± 0.5, 71.2 ± 0.5

---

CC(CN)c1cccs1 < C[C@H]1[C@@H](N)[C@@]12C=CCS2 < NC[C@H]1C[C@]12C=CCS2 < CC(C=C=CC=S)CN
0.0, 28.4 ± 0.6, 28.7 ± 0.6, 47.6 ± 0.6

---

C[C@]1(O)C[C@@H](F)N[C@@]1(Cl)Br < C[C@@]1(Cl)[C@@H](F)CN[C@]1(O)Br < C[C@]1(O)[C@@H](F)CN[C@@]1(Cl)Br
0.0, 2.1 ± 0.7, 6.5 ± 0.7

---

CC(CN)[N+](=O)[O-] < CC(CN)ON=O < C/C(CN)=[N+](\[O-])O
0.0, 2.5 ± 0.5, 13.6 ± 0.5

---

C=CCC=C=CCN < C#CC(CN)CC=C < CC1C=C=C(CN)C1
0.0, 0.5 ± 0.6, 27.2 ± 2.1